Reactions found by calculation (gas phase, electronic energies; ±0.7 kcal/mol)

reactant: N[C@H]1[C@@]2(CCCO2)[C@H:2]([OH:3])[O:1]1
product: N[C@@H]([C@]1([CH:2]=[O:3])CCCO1)[OH:1]
bonds: broken O1–C2, O3–H4; formed O1–H4
barrier: 46.6 kcal/mol
reaction energy: -7.8 kcal/mol

reactant: O[C@H]1[C@]2(CCCO2)[C@H:2]([NH2:1])[O:3]1
product: OC(C1([CH:2]=[NH:1])CCCO1)[OH:3]
bonds: broken N1–H4, C2–O3; formed O3–H4
barrier: 64.2 kcal/mol
reaction energy: -5.0 kcal/mol